Computed activation energies (gas phase, electronic energies; closed-shell steps only)

From COC(O)CB(O)O

| product | barrier (kcal/mol) | kind |
|---|---|---|
| CO.O=CCB(O)O | 44.0 ± 0.6 | loss of methanol |
| CO/C=C/B(O)O.O | 60.9 ± 0.6 | loss of water |
| CO.O/C=C/B(O)O | 66.3 ± 0.6 | loss of methanol |
| CB(O)O.COC=O | 78.8 ± 0.6 |  |

* * *

From COC(O)(CC1CCC1)OC(F)(F)F

| product | barrier (kcal/mol) | kind |
|---|---|---|
| CO.O=C(CC1CCC1)OC(F)(F)F | 40.5 ± 1.0 | loss of methanol |
| C=C.C=CCC(O)(OC)OC(F)(F)F | 72.0 ± 2.2 | retro-[2+2] cycloaddition |
| CO.O/C(=C\C1CCC1)OC(F)(F)F | 78.3 ± 1.0 | loss of methanol |
| C=C(CC)CC(O)(OC)OC(F)(F)F | 81.6 ± 2.2 |  |
| CC1CCC1.COC(=O)OC(F)(F)F | 82.3 ± 1.0 |  |
| CO[C@]1(O)O[C@H]1C1CCC1.FC(F)F | 122.2 ± 1.0 |  |

* * *

From COC(C)(O)c1ccc(C(F)(F)F)cc1

| product | barrier (kcal/mol) | kind |
|---|---|---|
| C/C(O)=C1\C=CC(C(F)(F)F)=CC1.C=O | 64.0 ± 1.1 | loss of formaldehyde |
| C.COC(=O)c1ccc(C(F)(F)F)cc1 | 79.7 ± 1.1 | loss of methane |
| C[C@]1(O)OC[C@@H]2C=C(C(F)(F)F)CC=C21 | 92.3 ± 2.3 |  |

* * *

From COC(O)C[N+](=O)[O-]

| product | barrier (kcal/mol) | kind |
|---|---|---|
| CO.O=CC[N+](=O)[O-] | 45.1 ± 0.6 | loss of methanol |
| C=C(O)OC.O=NO | 61.5 ± 0.6 |  |
| COC(O)CON=O | 65.3 ± 0.6 | [1,2] shift of a group |
| COC(O)/C=[N+](\[O-])O | 65.5 ± 0.6 | [1,3] hydrogen shift |
| COC(O)/C=[N+](/[O-])O | 67.7 ± 0.6 | [1,3] hydrogen shift |

* * *

From COC(C)(O)B(O)O

| product | barrier (kcal/mol) | kind |
|---|---|---|
| CC(=O)B(O)O.CO | 42.7 ± 0.6 | loss of methanol |
| C.COC(=O)B(O)O | 87.7 ± 0.6 | loss of methane |

* * *

From COC(C)(O)CCO

| product | barrier (kcal/mol) | kind |
|---|---|---|
| CC(=O)CCO.CO | 42.5 ± 0.3 | loss of methanol |
| C=C(CCO)OC.O | 58.0 ± 0.3 | loss of water |
| CO/C(C)=C\CO.O | 69.0 ± 0.3 | loss of water |
| C=C(O)CCO.CO | 69.0 ± 0.3 | loss of methanol |
| C.COC(=O)CCO | 81.6 ± 0.4 | loss of methane |
| CCO.COC(C)=O | 82.2 ± 0.3 | loss of ethanol |

* * *

From COC(O)(CN)CS(C)=O

| product | barrier (kcal/mol) | kind |
|---|---|---|
| COC(=O)CN.[CH2-][S+](C)O | 42.5 ± 0.7 |  |
| CO.CS(=O)CC(=O)CN | 47.6 ± 0.7 | loss of methanol |
| [CH2-][S+](O)CC(O)(CN)OC | 50.9 ± 0.7 | [1,3] hydrogen shift |
| CO.CS(=O)C/C(O)=C\N | 64.4 ± 0.7 | loss of methanol |

* * *

From COC(O)(Cc1ccncc1)OC

| product | barrier (kcal/mol) | kind |
|---|---|---|
| CO.COC(=O)Cc1ccncc1 | 39.3 ± 0.9 | loss of methanol |
| COC(=Cc1ccncc1)OC.O | 60.4 ± 0.9 | loss of water |
| COC1(OC)C[C@H]2C=CN=C[C@@H]2O1 | 100.3 ± 1.0 |  |
| CCOC(O)(O)Cc1ccncc1 | 111.6 ± 2.2 |  |

* * *

From COC(C)(O)c1ccncc1

| product | barrier (kcal/mol) | kind |
|---|---|---|
| CC(=O)c1ccncc1.CO | 43.7 ± 0.8 | loss of methanol |
| C/C(O)=C1\C=CN=CC1.C=O | 64.8 ± 0.8 | loss of formaldehyde |
| C/C(O)=C1/C=CN=CC1.C=O | 66.0 ± 0.8 | loss of formaldehyde |
| C.COC(=O)c1ccncc1 | 80.8 ± 0.8 | loss of methane |

* * *

From COC(O)Cc1ccc(C(F)(F)F)cc1

| product | barrier (kcal/mol) | kind |
|---|---|---|
| COC=O.Cc1ccc(C(F)(F)F)cc1 | 83.5 ± 1.1 |  |

* * *

From C#CCC(O)(CCO)OC

| product | barrier (kcal/mol) | kind |
|---|---|---|
| C=C=C.COC(=O)CCO | 42.3 ± 0.4 |  |
| C#CCC(=O)CCO.CO | 79.8 ± 0.4 | loss of methanol |
| COC1(O)CC=COCC1 | 84.6 ± 0.4 |  |
| COC1(O)CC/C(=C\O)C1 | 90.9 ± 0.5 |  |
| C#CCC(C)(O)OC.C=O | 94.5 ± 0.4 | loss of formaldehyde |

* * *

From COC(O)(CCC#N)c1ccccc1

| product | barrier (kcal/mol) | kind |
|---|---|---|
| CO/C(=C/CC#N)c1ccccc1.O | 70.8 ± 1.0 | loss of water |
| CCC#N.COC(=O)c1ccccc1 | 78.2 ± 1.0 |  |